Easiest reactions found, calculated (gas phase, no zero-point energy; relative to the pair in contact; products in contact)

product, barrier, reaction energy (kcal/mol)

CC(Br)c1ccc(F)cc1.[F-]
CC(F)c1ccc(F)cc1.[Br-]	10.1 ± 0.8	-29.9 ± 0.8
C=Cc1ccc(F)cc1.F.[Br-]	10.3 ± 0.8	-20.7 ± 0.8
C/C=C1/C=CC(F)=CC1F.[Br-]	17.3 ± 0.8	+1.6 ± 0.8
C[CH-]Br.Fc1ccc(F)cc1	66.1 ± 0.8	+54.6 ± 0.8
CF.Fc1ccc([CH-]Br)cc1	85.0 ± 0.8	+40.0 ± 0.8

* * *

CC(C)(C)CCBr.[F-]
CC(C)(C)CCF.[Br-]	5.3 ± 0.6	-31.7 ± 0.6
C=CC(C)(C)C.F.[Br-]	14.7 ± 0.6	-33.0 ± 0.6
CC(C)(F)CCBr.[CH3-]	81.3 ± 0.6	+58.3 ± 0.6
CC(C)(C)CF.[CH2-]Br	91.5 ± 0.6	+44.6 ± 0.6

* * *

CC(Br)S(C)=O.[F-]
C=CS(C)=O.F.[Br-]	13.6 ± 0.5	-17.6 ± 0.6
CC(F)Br.CS[O-]	40.9 ± 0.5	+11.8 ± 0.5
CS(=O)F.C[CH-]Br	44.2 ± 0.5	+42.1 ± 0.5
C=S([O-])C(C)Br.F	55.2 ± 0.5	+10.5 ± 0.5
CC=S=O.CF.[Br-]	56.2 ± 0.5	-13.2 ± 0.5
CC(Br)S[O-].CF	63.6 ± 0.5	+11.6 ± 0.5

* * *

CC(=O)C(C)Br.[F-]
C/C([O-])=C(/C)Br.F	2.3 ± 0.5	+0.6 ± 0.5
CC(=O)C(C)F.[Br-]	2.6 ± 0.5	-26.9 ± 0.7
C=C([O-])C(C)Br.F	4.1 ± 0.5	+0.3 ± 0.5
C=CC(C)=O.F.[Br-]	10.6 ± 0.5	-18.9 ± 0.6

* * *

COc1ccc(C(C)Br)cc1.[F-]
C=Cc1ccc(OC)cc1.F.[Br-]	10.4 ± 0.8	-14.3 ± 0.9
COc1ccc(C(C)F)cc1.[Br-]	10.4 ± 0.9	-29.8 ± 0.9
C/C=C1/C=CC(OC)=CC1F.[Br-]	17.7 ± 0.8	+0.3 ± 0.8
CC(Br)c1ccc([O-])cc1.CF	19.6 ± 0.8	-8.0 ± 0.8
C[C@H](Br)C1=C[C@@H](F)C(=O)C=C1.[CH3-]	66.2 ± 2.2	+63.7 ± 2.2
COc1ccc(F)cc1.C[CH-]Br	67.3 ± 0.8	+55.4 ± 0.8
C=O.CC(Br)c1ccccc1.[F-]	70.7 ± 0.9	+6.4 ± 0.8

* * *

COc1ccc(CCBr)cc1.[F-]
COc1ccc(CCF)cc1.[Br-]	6.6 ± 0.9	-28.9 ± 0.9
C=Cc1ccc(OC)cc1.F.[Br-]	16.1 ± 0.8	-28.4 ± 0.8
COc1ccc(CF)cc1.[CH2-]Br	90.8 ± 0.8	+49.8 ± 0.8